Isomers by computed energy, kcal/mol (gas phase, electronic energies; best shapes found; ±0.6 kcal/mol)

C=C(CC)SCC(C)=C=CCl  0.0
C/C=C(\C)SCC(C)=C=CCl  0.1
CC[C@]1(C)SC[C@]1(C)C#CCl  2.2
CCCC(C)(C#CCl)C(C)=S  4.8
C=C(CC)C(C)(C#CCl)CS  9.1

CSC1=C(C)P(C)C(N)CS1  0.0
CS[C@H]1SC[C@@H]2N[C@@]1(C)P2C  10.7
C=C(N)P(C)/C(C)=C(\S)SC  15.8
CSC(SC)=C(C)P(C)C=N  17.7

C=C(O)C(=S)CC=O  0.0
C=C(O)/C(S)=C/C=O  1.8
O=CCC1(S)CC1=O  23.3

C=C/C=N/SC(C)=O  0.0
C=C(C=N)OC(C)=S  6.7
C=C=CNSC(C)=O  21.1
C=C1NC1OC(C)=S  31.3
C=C=CNSC(=C)O  39.0

C=C=C(F)SN=C  0.0
FC#C/C=N/CS  7.2
FC#CCN1CS1  23.9
[CH2-]/[S+]=N\CC#CF  35.0

CCC(/C=N\C)C(=O)F  0.0
C=N/C=C(/CC)C(O)F  13.4
CCC(F)(C=O)/C=N/C  15.0
CCC1=CN(C)OC1F  38.8
CCC1=CON(C)C1F  41.2